Calculated relative energies of isomers, kcal/mol (gas phase, electronic energies; best shapes found)

O=NOC(=O)/C=C/C(O)CCl  0
O=C(/C=C/C(O)CCl)[N+](=O)[O-]  12 ± 1
O=C=C[C@@H](ON=O)[C@@H](O)CCl  14 ± 1
O=C=C[C@@H](ON=O)[C@H](O)CCl  14 ± 1

---

C=C1S[Si@@H](C)C[C@H]1C  0
CC1=C(S)C[SiH](C)C1  14 ± 1
C[C@@H]1C[Si@H](C)CC1=S  15 ± 1
C[C@@H]1C[Si@H](C)C=C1S  15 ± 1
C=CC[SiH](C)CC=S  34 ± 1

---

C=NN/C(CS)=N\C=C=O  0
O=C=C1NC2(CNN2)CS1  8 ± 1
O=C=C=NC1(CS)CNN1  40 ± 1
C=[NH+]N/C(CS)=N/C#C[O-]  62 ± 2

---

O=C/C=C/C(O)CF  0
O/C=C/C=C(\O)CF  4 ± 1
O=CC[C@@H]1O[C@H]1CF  14 ± 1
O/C=C\[C@@H]1[C@H](O)[C@H]1F  19 ± 1
O/C=C/[C@@H]1O[C@H]1CF  21 ± 1
OC=C=CC(O)CF  25 ± 1

---

O=CC/C=C(/O)c1cccs1  0
O=C/C=C/C(O)c1cccs1  4 ± 1
O=C/C=C/C(O)=C1\C=CCS1  8 ± 1
O[C@@H]1[C@@H]2C=CO[C@H]3C=CS[C@@]312  28 ± 1

---

C[C@@]1(O)C=C[C@H](c2cccs2)O1  0
CC(=O)/C=C\C(O)c1cccs1  5 ± 1
C/C(O)=C/C=C(/O)c1cccs1  6 ± 1
C[C@@]1(O)C=CC(O)=C2SC=C[C@@H]21  9 ± 1

---

CC1=C(CO)C(=O)N=CC1=S  0
C/C(C(=C=O)CO)=C(\S)C#N  15 ± 1
CC1=C(CO)C(=O)N=C=C1S  35 ± 1

---

CCC1=CC(F)CN1  0
CCC#CC(F)CN  30 ± 1
CCC(=C=CF)CN  35 ± 1
CCC1=C(F)C1CN  55 ± 1

---

C[C@@H](O)[C@H](F)N(S)CS  0
CC(O)C(F)[NH+]([S-])CS  7 ± 1
CC(O)C(F)[NH+](S)C[S-]  27 ± 1

---

C/C=C(\C)CNNC(=O)O  0
C=CC(C)CNNC(=O)O  3 ± 1
C=CC(C)(CNN)C(=O)O  14 ± 1
C=CC1(C)CNNC1(O)O  17 ± 1
C[C@@H]1[C@H]2NNC(O)(O)[C@@]12C  20 ± 1
C[C@@H]1N2C[C@@]1(C)C(O)(O)N2  30 ± 1